[3,3] sigmatropic shift: 6 computed examples (gas phase, no zero-point energy; from a machine-learned potential, ±0.7 kcal/mol)

(barrier, reaction energy; kcal/mol)
C=C(O)CC(O)/N=N/S>>C=C(O)CN(S)/N=C/O  46.4  +7.8
C=C=NOC(CC)C(=C)C>>C=C(C/C(C)=C/CC)N=O  29.3  -10.2
CC(=S)[C@H]1CN=CO[C@@H]1C>>C=N[C@@H]1O[C@H](C)C=C(C)S1  40.0  +13.5
C=CC(=O)[C@H](C=O)[C@@H](C)N>>CC(N)/C=C/OCC=C=O  37.2  +20.8
C=C=NC(N)(O)C(=C)S>>N#CCC/C(S)=C(/N)O  16.9  -34.6
C=C=C([SiH3])OC(=C)CC>>CCC(=O)CCC#C[SiH3]  26.2  -31.4